Calculated reactions, lowest barriers found (electronic energies, gas phase; relative to separate molecules; machine-learned potential, ±3 kJ/mol)

C=CC=C.c1c[nH]c(C2CO2)c1

| product | barrier (kJ/mol) | reaction energy (kJ/mol) |
|---|---|---|
| C1=CC[C@H]2NC([C@@H]3CO3)=C[C@H]2C1 | 141 | -66 |

CS(=O)CSC(=O)CCN

| product | barrier (kJ/mol) | reaction energy (kJ/mol) |
|---|---|---|
| C[S+](O)[CH-]SC(=O)CCN | 203 | 84 |
| [CH2-][S+](O)CSC(=O)CCN | 216 | 124 |
| CS(=O)CSC1(O)CCN1 | 242 | 96 |
| [CH2-][S+](C)OSC(=O)CCN | 291 | 144 |

Nc1ccc[nH]1.c1ccoc1

| product | barrier (kJ/mol) | reaction energy (kJ/mol) |
|---|---|---|
| N[C@]12C=C[C@H](N1)[C@@H]1C=CO[C@@H]12 | 133 | 21 |
| N=C1NC=C[C@H]1[C@H]1C=COC1 | 165 | 4 |
| N=C1NC=C[C@H]1[C@@H]1CC=CO1 | 178 | -3 |
| Nc1ccc(C2C=CCO2)[nH]1 | 217 | -23 |
| Nc1cc(C2C=CCO2)c[nH]1 | 240 | -14 |